Calculated relative energies of isomers, kcal/mol (electronic energies, gas phase; best shapes found)

[N-]=[N+]=NCC(=O)OCO < N=N/N=C/C(=O)OCO < N=N/N=C\C(=O)OCO < C=N/N=N\C(=O)OCO
0.0, 16.1 ± 0.6, 18.4 ± 0.6, 19.7 ± 0.6

C=C(C)COC(=O)COP(=O)(O)O < O=C(COP(=O)(O)O)OCC1CC1 < O=P1(O)OCC(O)(OCC2CC2)O1 < O=P(O)(O)O/C=C(\O)OCC1CC1
0.0, 7.2 ± 0.9, 23.4 ± 0.9, 35.4 ± 0.9

C[SiH2]N(N)C(=O)Cl < C[SiH2]/N=C(\Cl)ON < C[SiH2]NC1(Cl)NO1 < C/[SiH]=N/C(Cl)ON
0.0, 32.0 ± 0.5, 44.2 ± 0.5, 58.1 ± 0.5

C=C=C(C=O)PF < C=C(F)C(=P)C=O < C=C(F)C1=[PH]2OC12 < C=C(F)C1C=[O+][P-]1 < FC1=C2POC2C1
0.0, 9.6 ± 0.5, 12.1 ± 0.5, 43.6 ± 2.1, 44.0 ± 0.5

[O-]/[N+](O)=N\c1ccc(O)o1 < O=[N+]([O-])Nc1ccc(O)o1 < N=[N+]([O-])Oc1ccc(O)o1
0.0, 0.4 ± 0.7, 11.7 ± 0.8

O=C(O)c1ccc(Br)o1 < O=C(O)C=C=CC(=O)Br < O=C(O)C(=O)C=C=CBr < O=C=C1C=CC(O)(Br)O1
0.0, 18.2 ± 0.6, 33.5 ± 0.6, 39.4 ± 0.6